[1,3] hydrogen shift: 25 computed examples (gas phase, electronic energies; closed-shell steps only; from a machine-learned potential)

barrier in kcal/mol
[BH3-]OC(=[OH+])CC#C | BOC(O)CC#C | 22.0 ± 0.5
CC(C)OCC(N)S | CC(C)OCC([NH3+])[S-] | 29.9 ± 0.6
CC(=N)N(C)C(S)CS | CC(=N)[NH+](C)C([S-])CS | 37.7 ± 0.6
O=C(NF)C1CCC=N1 | O/C(=N/F)C1CCC=N1 | 45.1 ± 0.6
CC(Cl)=C=C(S)BO | C/C(Cl)=C\C(=S)BO | 46.8 ± 0.6
C/C(S)=C\Cl | CC(=S)CCl | 53.0 ± 0.4
CC/C(C(=O)Br)=C(/C)O | CCC(C(C)=O)C(=O)Br | 54.7 ± 0.6
CC(C)=C(Cl)O/C=C/O | CC(C)=C(Cl)OCC=O | 59.8 ± 0.6
C#CN(C)C(C)C=S | C#CN(C)/C(C)=C/S | 61.3 ± 0.6
C[C@@]1(O)C(S)=CC[C@H]1Br | C[C@@]1(O)C(=S)CC[C@H]1Br | 62.0 ± 0.6
O=N[C@@H]1[C@H]2S[C@@H]12 | O/N=C1/[C@H]2S[C@@H]12 | 62.4 ± 0.5
C/C(O)=C(/C)C(C)O | CC(=O)[C@@H](C)[C@@H](C)O | 63.4 ± 0.3
C/C=C1\C=CC(C)N1 | CCC1=NC(C)C=C1 | 66.2 ± 0.6
C#COCC(C)(C)NC | C#CO[CH-]C(C)(C)[NH2+]C | 67.0 ± 0.6
N=NCC(F)OCCO | N/N=C/C(F)OCCO | 67.9 ± 0.6
C=C=COB(/N=C/C)N(C)Cl | C=C=COB(NC=C)N(C)Cl | 68.1 ± 0.8
CC1CCN(C(=O)CS)O1 | CC1CC[NH+](/C([O-])=C\S)O1 | 68.8 ± 0.7
CC/N=C(\F)COCO | CCN/C(F)=C/OCO | 71.0 ± 0.6
C/C=N/CC(=O)O | C/C=N/C=C(O)O | 71.8 ± 0.5
O=C1CNCN=C1Br | OC1=CNCN=C1Br | 73.2 ± 0.6
C=CC(=O)CCCNS | C=C=C(O)CCCNS | 74.6 ± 0.6
CC1=CC(=O)CS1 | CC1=C=C(O)CS1 | 75.5 ± 0.5
CC1=N[C@@H]2C[C@]2(F)O1 | C=C1N[C@@H]2C[C@]2(F)O1 | 76.9 ± 0.6
N=CC(=O)ON | N=C=C(O)ON | 76.9 ± 0.5
C=CC#CNC(=C)C | C=CC#C[NH2+]C(=C)[CH2-] | 85.2 ± 0.6